Substituent effects on [R]c1ccccc1 with methylborane (addition), computed (gas phase, electronic energies; relative to separate molecules; lowest routes found; ±3 kJ/mol)

R = aminomethyl: BC.NCc1ccccc1 → CBC1C=C(CN)C=CC1

| R | barrier (kJ/mol) | reaction energy (kJ/mol) |
|---|---|---|
| trifluoromethyl | 68 | 3 |
| aminomethyl | 69 | 9 |
| oxiranyl | 73 | 7 |
| isopropyl | 75 | 12 |
| bromo | 78 | 9 |